Computed reactions and their energies (gas phase, electronic energies; relative to separate molecules; products apart, ions in contact; closed-shell steps only; from a machine-learned potential)

From CO[C@@]1(N)NCCN[C@@H]1C

| product | reaction energy (eV) |
|---|---|
| CC1NCCNC1=N.CO | 0.55 ± 0.03 |
| COC1=NCCNC1C.N | 0.28 ± 0.03 |
| COC(=N)C(C)NCCN | 0.27 ± 0.03 |
| CO[C@@]1(N)N[CH-]C[NH2+][C@@H]1C | 2.94 ± 0.03 |


From CCC(C)=N.CN=C1COC1

| product | reaction energy (eV) |
|---|---|
| C=NC1(C(C)(N)CC)COC1 | -0.59 ± 0.03 |


From C=C1NCC1=N.FCC1(Br)CO1

| product | reaction energy (eV) |
|---|---|
| Br.C=C1N=CC1=N.CC(=O)CF | -0.36 ± 0.04 |
| C=C1C(=N)CN1C(Br)(CO)CF | -1.63 ± 0.04 |
| NC1=C(C[C@@H]2O[C@]2(Br)CF)NC1 | -0.82 ± 0.04 |
| NC1=C(C[C@@H]2O[C@@]2(Br)CF)NC1 | -0.85 ± 0.04 |


From NCC1(C(O)Cl)CC1

| product | reaction energy (eV) |
|---|---|
| [Cl-].[NH3+]CC1(C=O)CC1 | -0.16 ± 0.02 |
| NC[C@@]1(Cl)CC[C@H]1O | -0.16 ± 0.02 |


From C=C1N[C@@H]2OP2[C@@H]1C

| product | reaction energy (eV) |
|---|---|
| C=C1N=CP(O)C1C | -0.55 ± 0.03 |
| CC1=N[C@@H]2OP2[C@@H]1C | -0.22 ± 0.02 |
| C=C1NC(=O)PC1C | -0.75 ± 0.02 |
| C=[C-]/[NH+]=C/O/P=C\C | 2.97 ± 0.02 |


From [BH3-]OC(/C=C\C1CCC1)=[O+]\C

| product | reaction energy (eV) |
|---|---|
| BO/C(=C\CC1CCC1)OC | -0.88 ± 0.03 |


From C/C(Cl)=C(\N)ONC(C)O

| product | reaction energy (eV) |
|---|---|
| CC(=N)O.CC(Cl)C(N)=O | -2.51 ± 0.03 |


From CC#CN(C)[SiH3]

| product | reaction energy (eV) |
|---|---|
| CN=C=C(C)[SiH3] | -0.21 ± 0.02 |
| C/C=[C-]/[N+](C)=[SiH2] | 1.19 ± 0.02 |
| C=NC#CC.[SiH4] | 1.70 ± 0.02 |
| CC#CN1C[SiH2]1.[H][H] | 2.10 ± 0.02 |